Substituent effects on [R]C=CC(=O)OC with hydrogen chloride (addition), computed (electronic energies, gas phase; relative to separate molecules; closed-shell steps only; lowest routes found; ±0.7 kcal/mol)

R = ethyl: CC/C=C/C(=O)OC.Cl → CCCC(Cl)C(=O)OC

R,barrier / kcal/mol,reaction energy / kcal/mol
trimethylsilyl,40,-16
dihydroxyboryl,42,-16
H,45,-17
ethyl,46,-13
formyl,47,-14
cyclobutyl,47,-13
carboxy,47,-16
hydroxymethyl,48,-15
nitro,49,-16
cyano,50,-14
phenoxy,55,-11
hydroxy,56,-10